Computed reactions and their energies (gas phase, no zero-point energy; reactants and products apart; machine-learned potential)

reactant: CC(=O)OC(=O)CC(F)(F)F.CCO
product: CCOC(C)(O)OC(=O)CC(F)(F)F
reaction energy: -49 ± 4 kJ/mol

reactant: CC(=O)OC(=O)CC(F)(F)F.CCO
product: CC(=O)O.CC(O)C(=O)CC(F)(F)F
reaction energy: -32 ± 4 kJ/mol

reactant: CC(=O)OC(=O)CO.CCO
product: CCOC(O)(CO)OC(C)=O
reaction energy: -57 ± 2 kJ/mol

reactant: CC(=O)OC(=O)CO.CCO
product: CCOC(C)(O)OC(=O)CO
reaction energy: -50 ± 2 kJ/mol

reactant: CC(=O)OC(=O)CCF.CCO
product: CCOC(C)=O.O=C(O)CCF
reaction energy: -68 ± 4 kJ/mol

reactant: CC(=O)OC(=O)CCF.CCO
product: CCOC(C)(O)OC(=O)CCF
reaction energy: -46 ± 4 kJ/mol

reactant: CC(=O)OC(=O)CCF.CCO
product: CCOC(O)(CCF)OC(C)=O
reaction energy: -52 ± 4 kJ/mol

reactant: CC(=O)OC(=O)CCF.CCO
product: CC(=O)O.CC(O)C(=O)CCF
reaction energy: -22 ± 4 kJ/mol

reactant: C#CCCC(=O)OC(C)=O.C=[O+][O-]
product: C#CCCC(=O)OC1(C)OCOO1
reaction energy: -201 ± 2 kJ/mol

reactant: C#CCCC(=O)OC(C)=O.C=[O+][O-]
product: C#CCCC1(OC(C)=O)OCOO1
reaction energy: -202 ± 2 kJ/mol

reactant: C#CCCC(=O)OC(C)=O.C=[O+][O-]
product: CC(=O)OC(=O)CCC1=COOC1
reaction energy: -325 ± 2 kJ/mol

reactant: C#CCCC(=O)OC(C)=O.C=[O+][O-]
product: C#CCCC(=O)OC(=O)CO.C=O
reaction energy: -365 ± 2 kJ/mol

reactant: C#CCCC(=O)OC(C)=O.C=[O+][O-]
product: C#CC(COO)CC(=O)OC(C)=O
reaction energy: -212 ± 2 kJ/mol

reactant: C=[O+][O-].CC(=O)OC(=O)Cc1ccc(Cl)cc1
product: CC1(OC(=O)Cc2ccc(Cl)cc2)OCOO1
reaction energy: -208 ± 5 kJ/mol

reactant: C=[O+][O-].CC(=O)OC(=O)Cc1ccc(Cl)cc1
product: CC(=O)OOCOC(=O)Cc1ccc(Cl)cc1
reaction energy: -248 ± 5 kJ/mol

reactant: C=[O+][O-].CC(=O)OC(=O)Cc1ccc(Cl)cc1
product: C=O.CC(=O)OC(=O)C[C@]12C=CC(Cl)=C[C@H]1O2
reaction energy: -211 ± 5 kJ/mol

reactant: C=[O+][O-].CC(=O)OC(=O)CCCl
product: CC(=O)OC1(CCCl)OCOO1
reaction energy: -201 ± 4 kJ/mol

reactant: C=[O+][O-].CC(=O)OC(=O)CCCl
product: CC1(OC(=O)CCCl)OCOO1
reaction energy: -204 ± 4 kJ/mol

reactant: C=[O+][O-].CC(=O)OC(=O)CCCl
product: CC(=O)OCOOC(=O)CCCl
reaction energy: -244 ± 4 kJ/mol